Computed reactions and their energies (gas phase, electronic energies; reactants and products apart; closed-shell steps only; machine-learned potential)

{"reactant": "FB(F)F.NCC1C=CCC1", "reactions_kj_mol": [{"product": "NC[C@@H]1CC[C@@H](B(F)F)[C@H]1F", "reaction_energy": 71, "error": 3}]}
{"reactant": "NC(=O)C1C=CCC1.NO", "reactions_kj_mol": [{"product": "NO[C@@](N)(O)[C@@H]1C=CCC1", "reaction_energy": -5, "error": 3, "type": "addition"}, {"product": "N[C@@](O)(NO)[C@H]1C=CCC1", "reaction_energy": -3, "error": 3, "type": "addition"}, {"product": "NO[C@@H]1CC[C@H](C(N)=O)C1", "reaction_energy": -81, "error": 3, "type": "addition"}, {"product": "NC(=O)[C@@H]1CC[C@@H](NO)C1", "reaction_energy": -88, "error": 3, "type": "addition"}]}
{"reactant": "CC(N)(O)C#N.COC1N[SiH2]1", "reactions_kj_mol": [{"product": "COC(N[SiH2]N)C(=N)C(C)=O", "reaction_energy": -289, "error": 3}]}
{"reactant": "O=C=C(Cl)C=O.O=CC1NO1", "reactions_kj_mol": [{"product": "O=C(C(=O)C1NO1)/C(Cl)=C\\O", "reaction_energy": -113, "error": 3, "type": "addition"}, {"product": "O=C=C(Cl)[C@@H](O)[C@@H]1NO1.[C-]#[O+]", "reaction_energy": -60, "error": 3}]}
{"reactant": "C=C(C)C1C=CCC1.c1ccncc1", "reactions_kj_mol": [{"product": "C=C(C)[C@@H]1CC[C@H]2[C@@H]3C=C[C@@H](N=C3)[C@H]21", "reaction_energy": -25, "error": 4, "type": "[4+2] cycloaddition"}, {"product": "C=C(C)C1=C[C@@H]([C@@H]2CC=CC=N2)CC1", "reaction_energy": 6, "error": 4, "type": "addition"}, {"product": "C=C(C)C1=C[C@@H]([C@H]2C=CC=NC2)CC1", "reaction_energy": 12, "error": 4, "type": "addition"}]}
{"reactant": "O=CSN1CCNS1", "reactions_kj_mol": [{"product": "O=CSNCCN=S", "reaction_energy": 78, "error": 9}]}
{"reactant": "O[C]Cc1ccco1", "reactions_kj_mol": [{"product": "C=C1CC=CO1.[C-]#[O+]", "reaction_energy": -147, "error": 1, "type": "loss of carbon monoxide"}, {"product": "O[C]C=C=C/C=C\\O", "reaction_energy": 147, "error": 2}]}
{"reactant": "CN([SiH3])C1C=NC(=O)C1", "reactions_kj_mol": [{"product": "C[N+](=[SiH-])C1CNC(=O)C1", "reaction_energy": -8, "error": 3}, {"product": "C=[N+]([SiH3])C1CN=C([O-])C1", "reaction_energy": 180, "error": 3, "type": "[1,4] hydrogen shift"}, {"product": "C=N[SiH3].O=C1CC=CN1", "reaction_energy": 48, "error": 3}, {"product": "CN1[SiH2]N=CC1CC=O", "reaction_energy": -43, "error": 3}, {"product": "CN1[SiH2][C@@H]2N=C(O)C[C@@H]21", "reaction_energy": -21, "error": 3}, {"product": "CN([SiH3])C1=CN=C(O)C1", "reaction_energy": -2, "error": 3, "type": "[1,5] hydrogen shift"}, {"product": "CN([SiH3])C(C=N)C=C=O", "reaction_energy": 106, "error": 3}]}